Computed reactions and barriers (electronic energies, gas phase; relative to separate molecules; machine-learned potential, ±0.04 eV)

N[C@H]1O[C@@H]([NH2:1])S1.OC1([CH:3]=[NH:2])N=N1 → N[C@H]1O[C@@H]([NH:1][C@@H:3](C2(O)N=N2)[NH2:2])S1 (addition): broken N1–H4; formed N1–C3, H4–N2; barrier 1.91 eV, ΔE -0.57 eV

N[C@@H]1O[C@H]([NH2:1])S1.OC1([CH:3]=[NH:2])N=N1 → N[C@@H]1O[C@H]([NH:1][C@@H:3](C2(O)N=N2)[NH2:2])S1 (addition): broken N1–H4; formed N1–C3, H4–N2; barrier 2.05 eV, ΔE -0.59 eV

CC/C(=C(O)/C(F)=[CH:2]/Cl)[OH:1] → CCC(/C(O)=C(/F)[CH2:2]Cl)=[O:1] ([1,5] hydrogen shift): broken O1–H3; formed C2–H3; barrier 0.98 eV, ΔE -0.60 eV